Computed reactions, easiest found (gas phase, no zero-point energy; relative to the pair in contact; products in contact; ±0.03 eV)

**O=C(Cl)CC1CO1.[Br-]**

| product | barrier (eV) | reaction energy (eV) |
|---|---|---|
| O=C(Cl)CC([O-])CBr | 0.83 | 0.56 |
| O=C(Cl)CC(Br)C[O-] | 1.06 | 0.77 |
| BrCC1CO1.[C-]#[O+].[Cl-] | 2.00 | 0.81 |

**CP(C)CC(=O)Cl.[Br-]**

| product | barrier (eV) | reaction energy (eV) |
|---|---|---|
| CP(C)CC(=O)Br.[Cl-] | 0.69 | 0.22 |
| CP(C)CBr.[C-]#[O+].[Cl-] | 2.16 | 0.77 |